Easiest reactions found, calculated (gas phase, electronic energies; relative to separate molecules; products apart, ions in contact; closed-shell steps only)

Reactions of C[C@H]1C[C@]2(CO)C=CC(=C2)O1

| product | barrier (kcal/mol) | reaction energy (kcal/mol) |
|---|---|---|
| C=CC.O=C1C=CC(CO)=C1 | 18.1 ± 0.6 | -35.5 ± 0.4 |
| C[C@H]1C[C@@H]2C(CO)=CC=C2O1 | 19.3 ± 0.5 | -57.3 ± 0.4 |
| C[C@H]1C[C@@]23C=C(C[C@@H]2OC3)O1 | 88.5 ± 0.5 | 15.4 ± 0.5 |

* * *

Reactions of C=N/C=C\S.O=CC(=O)CO

| product | barrier (kcal/mol) | reaction energy (kcal/mol) |
|---|---|---|
| C=N[C@H](C=S)[C@H](O)C(=O)CO | 20.5 ± 0.8 | -16.2 ± 0.8 |
| C=N[C@H](C=S)[C@@](O)(C=O)CO | 25.8 ± 0.8 | -11.5 ± 0.8 |
| C=N[C@H](C=S)O[C@H](C=O)CO | 38.0 ± 0.8 | 0.1 ± 0.8 |
| C/N=C/C(S)C(=O)C(=O)CO | 47.9 ± 2.1 | -25.8 ± 0.8 |

* * *

Reactions of BOCC=N.CCC(S)SC

| product | barrier (kcal/mol) | reaction energy (kcal/mol) |
|---|---|---|
| BOC[C@H](N)S[C@H](CC)SC | 28.9 ± 0.8 | -19.3 ± 0.8 |
| BOC[C@H](N)S[C@@H](CC)SC | 70.0 ± 0.8 | -21.1 ± 0.8 |

* * *

Reactions of CC(=O)Cl.NC(=O)C1=CS1

| product | barrier (kcal/mol) | reaction energy (kcal/mol) |
|---|---|---|
| CC(=O)S/C(=C/Cl)C(N)=O | 14.6 ± 0.7 | -50.0 ± 0.7 |
| C=C(Cl)OC1(C(N)=O)CS1 | 28.9 ± 0.7 | -24.9 ± 0.7 |
| CC(=O)NC(=O)C1=CS1.Cl | 31.1 ± 0.7 | 0.3 ± 0.7 |

* * *

Reactions of C[C@H]1COC[C@@](C)(S)N1

| product | barrier (kcal/mol) | reaction energy (kcal/mol) |
|---|---|---|
| C[C@H]1COC[C@@](C)([S-])[NH2+]1 | 35.5 ± 0.6 | 17.1 ± 0.6 |
| C=CCOCC(C)(N)S | 82.8 ± 0.6 | 18.2 ± 0.6 |
| C=C(C)NC(C)(S)CO | 90.9 ± 0.6 | 6.4 ± 0.7 |
| COCC(C)/N=C(/C)S | 115.2 ± 0.6 | 11.9 ± 0.7 |

* * *

Reactions of CNC(C)/C(OC)=C(\C)N

| product | barrier (kcal/mol) | reaction energy (kcal/mol) |
|---|---|---|
| C/C=C(\OC)C(C)N.C=N | 53.4 ± 0.7 | 22.0 ± 0.7 |
| CN[C@H](C)[C@](C)(O)C(C)=N | 67.3 ± 0.7 | -16.9 ± 0.7 |

* * *

Reactions of OC1=C(Br)C=COC1

| product | barrier (kcal/mol) | reaction energy (kcal/mol) |
|---|---|---|
| C=C(O)/C(Br)=C\C=O | 28.1 ± 0.6 | 4.8 ± 0.6 |
| OC1=COCC=C1Br | 51.2 ± 0.6 | 7.2 ± 0.6 |
| OC1=C(Br)CC=[O+][CH-]1 | 59.0 ± 0.6 | 37.6 ± 0.6 |
| O=C1COCC=C1Br | 78.9 ± 0.6 | -3.2 ± 0.6 |

* * *

Reactions of C/[S+]=C/c1ccccc1

| product | barrier (kcal/mol) | reaction energy (kcal/mol) |
|---|---|---|
| C=[S+]Cc1ccccc1 | 61.7 ± 0.6 | 16.5 ± 0.6 |
| C.[S+]#Cc1ccccc1 | 112.8 ± 0.7 | 20.7 ± 0.6 |

* * *

Reactions of NC1=NOSS1.O=c1onc(O)s1

| product | barrier (kcal/mol) | reaction energy (kcal/mol) |
|---|---|---|
| N=C1SSON1C1(O)NOC(=O)S1 | 35.4 ± 0.9 | 6.3 ± 0.9 |
| OC1=NOC(O)(NC2=NOSS2)S1 | 47.0 ± 0.9 | 7.0 ± 0.9 |
| O=C(NC1=NOSS1)S/C(O)=N\O | 53.5 ± 0.9 | 7.5 ± 0.9 |

* * *

Reactions of CCCC1CC(CC)=C1F

| product | barrier (kcal/mol) | reaction energy (kcal/mol) |
|---|---|---|
| C=C(CC)/C(F)=C/CCC | 36.0 ± 0.7 | -8.4 ± 0.7 |
| C=C(CC)/C(F)=C\CCC | 41.4 ± 0.7 | -3.9 ± 0.7 |

* * *

Reactions of C=C/C=N/[C@H](O)[C@](C)(O)CC

| product | barrier (kcal/mol) | reaction energy (kcal/mol) |
|---|---|---|
| C=CC/N=C/O.CCC(C)=O | 50.2 ± 0.8 | 9.8 ± 0.8 |
| C=C(O)CC.C=CC/N=C/O | 61.9 ± 0.8 | 21.5 ± 0.8 |
| C=C/C=N/C(O)=C(\C)CC.O | 82.7 ± 0.8 | 14.2 ± 0.8 |
| C.C=C/C=N/C(O)C(=O)CC | 85.2 ± 0.8 | 8.3 ± 0.8 |
| C=C/C=N/C(O)C(C)=O.CC | 90.5 ± 0.8 | 10.7 ± 0.8 |
| C=C/C=N/CO.CCC(C)=O | 93.1 ± 0.8 | 16.4 ± 0.8 |

* * *

Reactions of C=CC(=O)C(=C)C#N

| product | barrier (kcal/mol) | reaction energy (kcal/mol) |
|---|---|---|
| C=CC1=C(C#N)CO1 | 48.6 ± 0.6 | 20.0 ± 0.6 |